Lowest calculated barriers found (electronic energies, gas phase; products apart; ±0.6 kcal/mol)

OC[C@H]1C=C[C@H](S)NO1

| product | reaction energy (kcal/mol) | barrier (kcal/mol) | kind |
|---|---|---|---|
| OC[C@H]1C=C[C@H]([S-])[NH2+]O1 | 22.0 | 37.2 | [1,3] hydrogen shift |
| OCC1C=CC=NO1.S | 9.1 | 41.7 | loss of hydrogen sulfide |
| OC[C@H]1C=C[C@H](NS)O1 | -25.8 | 53.3 |  |
| C=O.SC1CC=CON1 | 18.8 | 53.4 | loss of formaldehyde |
| OC[C@H]1C[C@@H]2S[C@@H]2NO1 | -1.0 | 61.9 |  |
| NC(S)/C=C\C(=O)CO | -36.6 | 67.5 |  |
| N=C(S)/C=C\C(O)CO | -30.2 | 68.1 |  |
| S[C@H]1C[C@@H]2OC[C@@H]2ON1 | 10.3 | 72.5 |  |